Loss of ammonia, calculated barrier and reaction energy (electronic energies, gas phase; products apart; closed-shell steps only; machine-learned potential, ±0.6 kcal/mol)

(barrier, reaction energy; kcal/mol)
- CC(C)(F)C(=O)C(=N)N → CC(C)(F)C(=O)C#N.N: 64.3, 16.8
- CC(=O)NONON → CC(=O)NON=O.N: 42.0, -38.2
- CCNC(C)(N)NC → CCN/C(C)=N/C.N: 53.2, 4.5
- NC1CCC(=S)OC1 → N.S=C1CC=CCO1: 68.8, 15.1
- CCNC(C)(N)NC → CC/N=C(\C)NC.N: 60.9, 4.2
- NC[C@@H]1CN(N)C[C@H]1N → C=C1CN(N)CC1N.N: 72.1, 14.3